Calculated relative energies of isomers, kcal/mol (gas phase, no zero-point energy; best shapes found)

C=NC(S)C(=C=O)C(N)N < CN1N[C@H](N)[C@]2(C=O)S[C@H]12 < CN1N[C@H](N)C(=C=O)[C@@H]1S < C[NH+]1NC(N)C(=C=O)C1[S-] < CN1N[C@H](N)[C@@H](C#[O+])[C@@H]1[S-]
0, 1 ± 1, 10 ± 1, 25 ± 1, 47 ± 2

CC#C[C@]12CC[C@@]1(C)CO[SiH2]2 < CC#C[C@]1([SiH3])CC[C@@]1(C)C=O ≈ CC#CC([SiH3])(CC)C(C)=C=O
0, 37 ± 1, 37 ± 1

COC(=O)CCCC(=O)O < CO/C(O)=C/CCC(=O)O < COC1=CCCC(O)(O)O1 ≈ COC1(O)CCC=C(O)O1
0, 30 ± 1, 32 ± 1, 32 ± 1

CC1=NC(C)N(C)C1 < C=C1CN(C)C(C)N1 < C=C(CNC)/N=C/C ≈ C=CNC(=C)CNC
0, 9 ± 1, 21 ± 1, 21 ± 1

CPCC(C)C=O < C=C(C)COPC < CP/C=C(/C)CO < C=C(CO)CPC < COC1(C)CP1C < CPCC1(C)CO1
0, 3 ± 1, 10 ± 1, 11 ± 1, 16 ± 1, 18 ± 1

CP(C)(=O)CCC[N+](=O)[O-] < CP(C)(=O)CCCON=O < CP(C)(=O)CC/C=[N+](\[O-])O
0, 3 ± 1, 12 ± 1

C[C@H]1PS[C@@H]1C < C[C@H]1S[C@@]1(C)P < CC(C)C(P)=S < CC(=P)C(C)S < CC1(P)CCS1 < C=C(P)C(C)S < C=CC(C)(P)S
0, 16 ± 1, 17 ± 1, 18 ± 1, 19 ± 1, 22 ± 1, 23 ± 1

CC/C(=C\C#N)C(C)=O < C/C=C(/C=C=N)C(C)=O < CC(=O)C1(C=C=N)CC1 < C=C/C(C=C=N)=C(/C)O < C/C=C(\C(C)=O)C1C=N1
0, 28 ± 1, 33 ± 1, 36 ± 1, 46 ± 1

CC1=C[C@@H]2C[C@H]1OC(=O)S2 < C[C@]12C=CC[C@H]1OC(=S)O2 < C=C1C=CCC1OC(=O)S < CC1(OC(=O)S)C=CC=C1 < CC1=CC=CC1OC(O)=S < S=C1O[C@@H]2CC[C@H]3C[C@]32O1 < CC1(OC(O)=S)C=CC=C1
0, 7 ± 1, 11 ± 1, 14 ± 1, 18 ± 1, 23 ± 1, 24 ± 1

O=NNC(=O)CCCO < NC(=O)CCCON=O < N=C(O)CCCON=O
0, 1 ± 1, 13 ± 1